Computed activation energies (gas phase, electronic energies; relative to separate molecules; closed-shell steps only; from a machine-learned potential, ±0.6 kcal/mol)

reactant: CC1=C(C)[CH2:3]C[SiH2:2][O:1]1
product: CC(/C(C)=[CH:3]\C[SiH3:2])=[O:1]
bonds: broken O1-Si2, C3-H4; formed Si2-H4
barrier: 70 kcal/mol

reactant: CC1=[C:1]([CH3:2])[O:3][SiH2]CC1
product: CC(CC[SiH2][OH:3])=[C:1]=[CH2:2]
bonds: broken C1-O3, C2-H4; formed O3-H4
barrier: 79 kcal/mol

reactant: CC1=[C:1](C)[O:2][SiH2:3]CC1
product: C/C(CC[SiH:3]=[O:2])=[CH:1]\C
bonds: broken C1-O2, Si3-H4; formed C1-H4
barrier: 80 kcal/mol

reactant: CC1=[C:1](C)O[SiH2:2][CH2:3][CH2:4]1
product: CC([CH:1](C)O[SiH:2]=[CH2:3])=[CH2:4]
bonds: broken Si2-H5, C3-C4; formed C1-H5
barrier: 84 kcal/mol

reactant: CC1=C([CH3:1])CC[SiH2:3][O:2]1
product: CC(C(CC[SiH3:3])=[CH2:1])=[O:2]
bonds: broken C1-H4, O2-Si3; formed Si3-H4
barrier: 92 kcal/mol

reactant: CC1=[C:2]([CH3:1])[CH2:3]C[SiH2]O1
product: CC(O[SiH2]C[CH3:3])=[C:2]=[CH2:1]
bonds: broken C1-H4, C2-C3; formed C3-H4
barrier: 121 kcal/mol

reactant: CC/C(C=[CH2:1])=C(\F)[OH:2]
product: CC/C(=C/[CH3:1])C(F)=[O:2]
bonds: broken O2-H3; formed C1-H3
barrier: 21 kcal/mol

reactant: C=C/C(CC)=[C:1](\[OH:2])[F:3]
product: C=CC(CC)=[C:1]=[O:2].[FH:3]
bonds: broken C1-F3, O2-H4; formed F3-H4
barrier: 50 kcal/mol

reactant: C1C(=[NH:1])N2CC12.N#CC1[S:2][C:3]1=O
product: N#C[C@H]([S-:2])[C:3](=O)[NH:1]C1=[N+]2C[C@@H]2C1
bonds: broken S2-C3; formed N1-C3
barrier: 6 kcal/mol

reactant: F[CH:2]1CO/C1=C/C=[O:1]
product: F[C:2]1=C(/C=C\[OH:1])OC1
bonds: broken C2-H3; formed O1-H3
barrier: 41 kcal/mol

reactant: F[CH:4]1/C(=C\C=[O:1])[O:2][CH2:3]1
product: F[C:4](C(/C=C\[OH:1])=[O:2])=[CH2:3]
bonds: broken O2-C3, C4-H5; formed O1-H5
barrier: 60 kcal/mol